Isomers by computed energy, kcal/mol (gas phase, no zero-point energy; best shapes found)

isomer,energy
O=C=C1C=NCC1=O,0
O=C1CN2C=C2C1=O,80 ± 1
C=C([O-])C(=O)C1=[N+]=C1,113 ± 2